[R]CP(C)(C)=O ([1,3] hydrogen shift): calculated barriers against R (electronic energies, gas phase; closed-shell steps only; lowest routes found)

R = dimethylamino: CN(C)CP(C)(C)=O → C=P(C)(O)CN(C)C

barrier, kJ/mol
CP(C)(=O)CC1CC1 → C=P(C)(O)CC1CC1: 239 ± 2
CCP(C)(C)=O → C=P(C)(O)CC: 239 ± 2
CP(C)(=O)CN → C=P(C)(O)CN: 239 ± 2
CCCP(C)(C)=O → C=P(C)(O)CCC: 240 ± 2
CC(C)(C)CP(C)(C)=O → C=P(C)(O)CC(C)(C)C: 240 ± 3
CP(C)(=O)CC1CCC1 → C=P(C)(O)CC1CCC1: 240 ± 3
CP(C)(=O)CC=O → C=P(C)(O)CC=O: 240 ± 2
CP(C)(C)=O → C=P(C)(C)O: 241 ± 2
Cc1ccc(CP(C)(C)=O)cc1 → C=P(C)(O)Cc1ccc(C)cc1: 241 ± 4
CSCP(C)(C)=O → C=P(C)(O)CSC: 241 ± 2
CP(C)(=O)CCc1ccccc1 → C=P(C)(O)CCc1ccccc1: 241 ± 4
CN(C)CP(C)(C)=O → C=P(C)(O)CN(C)C: 242 ± 2
CC(=O)CP(C)(C)=O → C=P(C)(O)CC(C)=O: 242 ± 2
C#CCCP(C)(C)=O → C#CCCP(=C)(C)O: 243 ± 2
CS(=O)CP(C)(C)=O → C=P(C)(O)CS(C)=O: 243 ± 2
C=C(C)CP(C)(C)=O → C=C(C)CP(=C)(C)O: 244 ± 2
CP(C)(=O)CCC#N → C=P(C)(O)CCC#N: 244 ± 2
COC(=O)CP(C)(C)=O → C=P(C)(O)CC(=O)OC: 245 ± 3
CP(C)(=O)CC1CO1 → C=P(C)(O)CC1CO1: 245 ± 2
CP(C)(=O)CF → C=P(C)(O)CF: 245 ± 2
CC#CCP(C)(C)=O → C=P(C)(O)CC#CC: 246 ± 2
CP(C)(=O)CCCl → C=P(C)(O)CCCl: 246 ± 2
CP(C)(=O)CBr → C=P(C)(O)CBr: 246 ± 2
CP(C)(=O)CCl → C=P(C)(O)CCl: 246 ± 2
CP(C)(=O)CC(N)=O → C=P(C)(O)CC(N)=O: 247 ± 2
C[Si](C)(C)CP(C)(C)=O → C=P(C)(O)C[Si](C)(C)C: 247 ± 3
CP(C)(=O)CC#N → C=P(C)(O)CC#N: 250 ± 2
CP(C)(=O)COC(F)(F)F → C=P(C)(O)COC(F)(F)F: 250 ± 3
CP(C)(=O)CB(O)O → C=P(C)(O)CB(O)O: 250 ± 2